Calculated reactions, lowest barriers found (gas phase, no zero-point energy; products apart)

From CC(Br)(CS)C(=O)F

| product | reaction energy (kcal/mol) | barrier (kcal/mol) |
|---|---|---|
| CC(S)(CBr)C(=O)F | -0.4 ± 0.6 | 45.1 ± 0.6 |
| CC1(Br)CSC1=O.F | 11.4 ± 0.6 | 46.1 ± 0.6 |
| C[C@]1(Br)CS[C@]1(O)F | 14.2 ± 0.6 | 47.6 ± 0.6 |
| Br.C=C(CS)C(=O)F | 18.3 ± 0.6 | 55.1 ± 0.6 |
| C/C(Br)=C(\O)F.C=S | 52.5 ± 0.6 | 55.3 ± 0.6 |
| C[C@]1(Br)CS[C@@]1(O)F | 14.4 ± 0.6 | 56.4 ± 0.6 |
| C/C(Br)=C(/O)F.C=S | 49.6 ± 0.6 | 57.1 ± 0.6 |
| Br.C/C(=C\S)C(=O)F | 14.0 ± 0.6 | 57.3 ± 0.6 |

* * *

From CNCC#CC(F)Cl

| product | reaction energy (kcal/mol) | barrier (kcal/mol) |
|---|---|---|
| C=C=CC(F)Cl.C=N | 11.6 ± 0.6 | 44.4 ± 0.6 |
| CNC=C=C=CF.Cl | 18.4 ± 0.6 | 54.8 ± 0.6 |
| C#CC(F)Cl.C=NC | 22.9 ± 0.6 | 63.3 ± 0.6 |
| CNCC(F)=C=CCl | -0.3 ± 0.6 | 66.3 ± 0.6 |
| CNC=C=C=CCl.F | 10.1 ± 0.6 | 72.1 ± 0.6 |
| CNCC1=C(F)C1Cl | 17.0 ± 0.6 | 79.1 ± 2.1 |

* * *

From C=C(CO)C(N=O)OCC

| product | reaction energy (kcal/mol) | barrier (kcal/mol) |
|---|---|---|
| C=C(/C=N/O)CO.CC=O | -14.9 ± 0.7 | 43.2 ± 0.7 |
| C=C(CO)/C(=[NH+]\[O-])OCC | -11.7 ± 0.7 | 43.8 ± 0.7 |
| C/C(=C\N=O)CO.CC=O | -0.3 ± 0.7 | 47.6 ± 0.7 |
| C/C(=C/N=O)CO.CC=O | -0.9 ± 0.7 | 52.5 ± 0.7 |
| C#CCO.CCO/C=N/O | 19.2 ± 0.7 | 58.8 ± 0.7 |
| CCOC1=NOCC1CO | -32.3 ± 0.7 | 58.9 ± 0.7 |
| C=C(CO)/C(=N\O)OCC | -23.6 ± 0.7 | 62.2 ± 0.7 |